Calculated start, saddle point and product (electronic energies, gas phase; machine-learned potential, ±0.6 kcal/mol)

C=C(C)C1(O)C=C(N)C1 → C=C(N)/C=C(/O)C(=C)C (ring opening)

20
reactant, positions in Å
C -2.6 -0.8 0.4
C -1.4 -0.2 0.5
C -1.0 0.7 1.6
C -0.4 -0.4 -0.6
O -1.0 -1.1 -1.7
C 0.4 0.9 -1.0
C 1.6 0.3 -0.6
N 2.9 0.7 -0.6
C 1.0 -1.0 -0.2
H -3.3 -0.6 1.3
H -2.9 -1.4 -0.4
H -0.9 1.7 1.3
H -1.7 0.6 2.4
H 0.0 0.4 2.0
H -0.4 -1.0 -2.5
H 0.1 1.8 -1.5
H 3.1 1.7 -0.7
H 3.5 0.2 0.1
H 1.3 -1.9 -0.8
H 1.1 -1.2 0.9

20
transition state, 25.3 kcal/mol above the reactant
C -2.5 -0.8 0.5
C -1.3 -0.2 0.4
C -0.8 0.7 1.5
C -0.6 -0.2 -0.9
O -1.3 -0.8 -1.9
C 0.5 0.6 -1.2
C 1.6 0.2 -0.5
N 2.7 0.9 -0.1
C 1.2 -1.1 -0.1
H -3.1 -0.7 1.4
H -2.9 -1.4 -0.3
H -0.7 1.7 1.2
H -1.5 0.7 2.3
H 0.2 0.4 1.8
H -0.8 -0.8 -2.7
H 0.5 1.4 -2.0
H 2.6 1.9 0.1
H 3.3 0.4 0.5
H 1.1 -1.9 -0.8
H 1.6 -1.5 0.9

20
product, -6.7 kcal/mol relative to the reactant
C -2.6 -0.8 0.3
C -1.5 -0.1 0.3
C -0.9 0.6 1.5
C -0.7 0.1 -1.0
O -1.6 0.2 -2.1
C 0.6 0.2 -1.2
C 1.7 -0.1 -0.3
N 2.6 0.9 -0.2
C 1.7 -1.2 0.4
H -3.2 -1.0 1.2
H -3.0 -1.3 -0.6
H -0.9 1.6 1.3
H -1.6 0.4 2.3
H 0.0 0.2 1.8
H -1.1 0.2 -2.9
H 0.9 0.5 -2.2
H 2.3 1.8 -0.3
H 3.3 0.8 0.5
H 1.0 -2.0 0.3
H 2.5 -1.4 1.1

Bond lengths, start to saddle to product (Å; atoms in order): C4-C9 1.58, 2.18, 3.16